Reactions found by calculation (gas phase, electronic energies; relative to separate molecules; products apart, ions in contact; closed-shell steps only; from a machine-learned potential)

reactant: CC(Cl)[C:1]1(C)[O:2][CH2:3][O:4]1
product: CC(Cl)[C:1](C)=[O:4].[O:2]=[CH2:3]
bonds: broken C1–O2, C3–O4
barrier: 41.6 ± 0.6 kcal/mol
reaction energy: 0.1 ± 0.6 kcal/mol

reactant: CC1([CH:2]([CH3:1])[Cl:3])OCO1
product: CC1([CH:2]=[CH2:1])OCO1.[ClH:3]
bonds: broken C1–H4, C2–Cl3; formed Cl3–H4
barrier: 61.4 ± 0.6 kcal/mol
reaction energy: 21.4 ± 0.6 kcal/mol

* * *

reactant: CC/[N:1]=[CH:2]/C(C)(C)[NH2:3]
product: CC[NH:1][CH:2]1C(C)(C)[NH:3]1
bonds: broken N3–H4; formed N1–H4, C2–N3
barrier: 59.9 ± 0.6 kcal/mol
reaction energy: 15.9 ± 0.6 kcal/mol

reactant: CC/N=[CH:1]/C(C)(C)[NH2:2]
product: CC/N=[C-:1]/C(C)(C)[NH3+:2]
bonds: broken C1–H3; formed N2–H3
barrier: 64.5 ± 0.6 kcal/mol
reaction energy: 63.6 ± 0.6 kcal/mol

reactant: CC/N=C/[C:1](C)([CH3:2])[NH2:3]
product: CC/N=C/[C:1](C)=[CH2:2].[NH3:3]
bonds: broken C1–N3, C2–H4; formed N3–H4
barrier: 68.0 ± 0.6 kcal/mol
reaction energy: 13.6 ± 0.6 kcal/mol

* * *

reactant: CN=C=[C:1]=C(CO)[SH:2]
product: CN=C=[CH:1]C(CO)=[S:2]
bonds: broken S2–H3; formed C1–H3
barrier: 34.0 ± 0.6 kcal/mol
reaction energy: -21.7 ± 0.6 kcal/mol

reactant: C[N:1]=C=C=C(CO)[SH:2]
product: C[NH:1]C#CC(CO)=[S:2]
bonds: broken S2–H3; formed N1–H3
barrier: 34.6 ± 0.6 kcal/mol
reaction energy: -6.3 ± 0.6 kcal/mol

reactant: CN=[C:1]=C=[C:2](S)[CH2:3][OH:4]
product: C/N=[CH:1]/C#[C:2]S.[CH2:3]=[O:4]
bonds: broken C2–C3, O4–H5; formed C1–H5
barrier: 46.9 ± 0.6 kcal/mol
reaction energy: 17.8 ± 0.6 kcal/mol

* * *

reactant: C1=CC(N=[NH:1])C1.O=N/C=[CH:2]\F
product: C1=CC([N+]#[N:1])C1.[O-]/N=C/[CH2:2]F
bonds: broken N1–H3; formed H3–C2
barrier: 22.8 ± 0.8 kcal/mol
reaction energy: 2.3 ± 0.8 kcal/mol

reactant: N=N[CH:1]1C=[CH:2]C1.O=N/[CH:3]=[CH:4]\F
product: N=N[C:1]1=C[C@@H:2]([C@H:3](N=O)[CH2:4]F)C1
bonds: broken C1–H5; formed C2–C3, H5–C4
barrier: 36.0 ± 0.8 kcal/mol
reaction energy: -28.6 ± 0.8 kcal/mol

* * *

reactant: C[C@@H]1O[C@]1(O)[NH2:3].O=[C:1](NCS)[Cl:2]
product: C[C@@H]1O[C@]1(O)[NH:3][C:1](=O)NCS.[ClH:2]
bonds: broken C1–Cl2, N3–H4; formed C1–N3, Cl2–H4
barrier: 32.0 ± 0.8 kcal/mol
reaction energy: -7.0 ± 0.8 kcal/mol

* * *

reactant: C1C(O[CH3:1])=C1[CH:2]1C[BH:3]1
product: C1C2=C1[CH2:2]C[BH:3][CH2:1]O2
bonds: broken C1–H4, C2–B3; formed C1–B3, C2–H4
barrier: 29.5 ± 0.6 kcal/mol
reaction energy: -33.5 ± 0.6 kcal/mol

reactant: C1C([O:2][CH3:1])=C1[CH:3]1C[BH:4]1
product: C1C(=[O:2])/C1=[CH:3]\C[BH:4][CH3:1]
bonds: broken C1–O2, C3–B4; formed C1–B4
barrier: 60.8 ± 2.1 kcal/mol
reaction energy: -45.6 ± 0.6 kcal/mol